[R]C1COOO1 (retro-[3+2] cycloaddition): calculated barriers for 5 substituents R (gas phase, electronic energies; products apart; lowest routes found; from a machine-learned potential, ±1.7 kJ/mol)

R = propynyl: CC#CC1COOO1 → C=[O+][O-].CC#CC=O

R,barrier / kJ/mol,reaction energy / kJ/mol
fluoro,55,-29
nitro,68,25
2-furyl,69,0
propynyl,80,14
oxiranyl,86,18